Isomers, calculated energies in kcal/mol (electronic energies, gas phase; best shapes found; ±0.6 kcal/mol)

| isomer | energy |
|---|---|
| CCCCC1=NCC=NC1 | 0 |
| CCCCC12CN1CC=N2 | 16 |
| CCCC[C@@H]1C=N[C@H]2CN21 | 18 |
| CCCC[C@@H]1C=N[C@@H]2CN12 | 19 |
| CCCCC1=NC[C]NC1 | 35 |
| CCCCC#[N+][CH-]/C=N\C | 47 |
| C#[N+][CH-]/C(CCCC)=N\C | 47 |

---

| isomer | energy |
|---|---|
| C=CCC(C)C(C)=O | 0 |
| C=C1OC[C@@H](C)[C@H]1C | 1 |
| C/C=C1\CC(C)CO1 | 1 |
| C=CCO/C(C)=C/C | 21 |

---

| isomer | energy |
|---|---|
| BrCC1CNCNC1 | 0 |
| BrC1CCNCNC1 | 4 |
| C=NCCC(Br)CN | 9 |
| C=NCC(Br)CCN | 11 |
| C=NCNCCCBr | 18 |

---

| isomer | energy |
|---|---|
| C/C(=N\N)[C@@H](Cl)[C@@H](C)O | 0 |
| C/C(NN)=C(\Cl)C(C)O | 15 |
| C[C@H]1O[C@@](C)(NN)[C@H]1Cl | 16 |

---

| isomer | energy |
|---|---|
| CNC(=O)NCCO | 0 |
| CNC(=O)OCCN | 0 |
| CNC1(O)NCCO1 | 17 |
| C/N=C(/O)OCCN | 22 |

---

| isomer | energy |
|---|---|
| CC/C=C(/C)C(=S)SS | 0 |
| C/C=C/C(C)=C(\S)SS | 4 |
| CC1=C[C@@H](C)[C@]1(S)SS | 11 |